Isomers, calculated energies in kcal/mol (gas phase, no zero-point energy; best shapes found; from a machine-learned potential, ±0.6 kcal/mol)

CC1=C[C@@H](C)CO[C@@H]1Br < C=C(Br)[C@H]1COC[C@@H]1C < C[C@H]1CO[C@H]2[C@@H]1[C@@]2(C)Br < C=C(C)[C@@H]1[C@H](O)[C@]1(C)Br
0.0, 11.7, 19.5, 25.8